Calculated reactions (gas phase, electronic energies; from a machine-learned potential, ±2 kJ/mol)

reactant: C[C@H]([C@H](C[OH:2])NS)[SiH3:1]
product: C[C@@H]1[C@@H](NS)C[O:2][SiH2:1]1.[H:3][H:4]
bonds: broken Si1-H3, O2-H4; formed Si1-O2, H3-H4
barrier: 187 kJ/mol

reactant: C[C@H:1]([C@H](CO)N[SH:3])[SiH3:2]
product: C[CH2:1]C(CO)N[S:3][SiH3:2]
bonds: broken C1-Si2, S3-H4; formed C1-H4, Si2-S3
barrier: 277 kJ/mol

reactant: C[C@@H]([SiH3])[C@H:1](CO)[NH:2][SH:3]
product: CC([SiH3])[C:1](CO)=[NH:2].[SH2:3]
bonds: broken C1-H4, N2-S3; formed S3-H4
barrier: 288 kJ/mol

reactant: C[C@@H]([SiH3])[C@@H:1](NS)[CH2:2][OH:3]
product: CC([SiH3])[C:1](NS)=[CH2:2].[OH2:3]
bonds: broken C1-H4, C2-O3; formed O3-H4
barrier: 320 kJ/mol

reactant: C[C@@H]([SiH3])[C@@H:1](NS)[CH2:2][OH:3]
product: CC([SiH3])[CH2:1]NS.[CH2:2]=[O:3]
bonds: broken C1-C2, O3-H4; formed C1-H4
barrier: 443 kJ/mol